Computed activation energies (electronic energies, gas phase; relative to separate molecules; closed-shell steps only)

COC(C)(O)OC#CC(C)C
- C=C(O)OC.CC(C)C=C=O: barrier 40.5 ± 0.5 kcal/mol
- CC(=O)OC#CC(C)C.CO: barrier 45.8 ± 0.4 kcal/mol  (loss of methanol)
- CC(C)[C@@H]1[C]O[C@@](C)(O)OC1: barrier 66.9 ± 0.5 kcal/mol
- CC(C)C#CO.COC(C)=O: barrier 73.2 ± 0.4 kcal/mol
- C=C(O)OC#CC(C)C.CO: barrier 75.9 ± 0.4 kcal/mol  (loss of methanol)

C[C@@H]1C[C@]2(C)CN=C12
- C=NC1=C(C)CC1C: barrier 25.9 ± 0.6 kcal/mol  (ring opening)
- C=C(C)CC(C)C#N: barrier 35.7 ± 0.6 kcal/mol

C#N.FC(F)(F)C1CS1
- N#CCC(S)C(F)(F)F: barrier 66.1 ± 2.1 kcal/mol

C=P.SC1CS1
- CPSC1CS1: barrier 27.6 ± 0.4 kcal/mol  (addition)
- [CH-]1CSPC[SH+]1: barrier 28.4 ± 0.4 kcal/mol
- PCSC1CS1: barrier 42.6 ± 0.5 kcal/mol  (addition)
- SC1CCPS1: barrier 43.7 ± 2.1 kcal/mol

C=C(Br)C(=S)OC
- COC1=C(Br)CS1: barrier 36.5 ± 0.5 kcal/mol  (ring closure (ring of 4))
- C=C(Br)C(=O)SC: barrier 50.8 ± 0.5 kcal/mol  ([1,3] shift of a group)
- C=O.CC(Br)=C=S: barrier 69.2 ± 0.5 kcal/mol  (loss of formaldehyde)
- CO[C@@]12C[C@]1(Br)S2: barrier 72.3 ± 0.5 kcal/mol
- Br.C#CC(=S)OC: barrier 79.2 ± 0.5 kcal/mol  (loss of hydrogen bromide)

CCN[C@@H](F)[C@@H](C)N
- CC/N=C/C(C)N.F: barrier 37.0 ± 0.6 kcal/mol  (loss of hydrogen fluoride)
- CCN/C=C(\C)N.F: barrier 45.2 ± 0.6 kcal/mol  (loss of hydrogen fluoride)
- CCN[C]C(C)N.F: barrier 71.5 ± 0.6 kcal/mol  (loss of hydrogen fluoride)
- C=CC(F)NCC.N: barrier 73.5 ± 0.6 kcal/mol  (loss of ammonia)
- CC=N.CC[NH2+][CH-]F: barrier 78.9 ± 0.6 kcal/mol
- C=C.C[C@@H](N)[C@@H](N)F: barrier 79.1 ± 0.6 kcal/mol  (loss of ethylene)
- CC/N=C(\F)CC.N: barrier 85.9 ± 0.6 kcal/mol  (loss of ammonia)
- C.CCNC(F)C=N: barrier 91.1 ± 2.1 kcal/mol  (loss of methane)

C/C=N\C1=COCN1
- C=C/N=C1\COCN1: barrier 33.0 ± 0.6 kcal/mol  ([1,5] hydrogen shift)

C1=CCC=C1.CS(=O)(=O)C1CS1
- C=S(=O)(OC1CC=CC1)C1CS1: barrier 63.6 ± 0.9 kcal/mol  (addition)
- CS(=O)(OC1CC=CC1)=C1CS1: barrier 66.2 ± 0.9 kcal/mol  (addition)
- CS1(=O)(C2CS2)OC2C=CC1C2: barrier 70.6 ± 0.9 kcal/mol  ([4+2] cycloaddition)
- CS(=O)(=O)[C@@H]1S[C@H]1C1CC=CC1: barrier 87.4 ± 0.9 kcal/mol  (addition)

[SiH3]C1CS1.c1ccncc1
- C1=C[C@@H]([SiH2][C@@H]2CS2)C=NC1: barrier 40.8 ± 0.7 kcal/mol  (addition)
- C1=C[C@@H]([SiH2][C@@H]2CS2)N=CC1: barrier 43.6 ± 0.7 kcal/mol  (addition)
- C1=C[C@@H]([SiH2][C@H]2CS2)N=CC1: barrier 44.4 ± 0.7 kcal/mol  (addition)
- C1=CN([SiH2]C2CS2)C=CC1: barrier 48.8 ± 0.7 kcal/mol  (addition)
- C1=CC([SiH2]C2CS2)C=CN1: barrier 58.6 ± 0.7 kcal/mol  (addition)
- [SiH3][C@@]1([C@@H]2C=CCC=N2)CS1: barrier 63.6 ± 0.8 kcal/mol  (addition)
- [SiH3][C@@H]1S[C@H]1[C@H]1C=CCC=N1: barrier 65.7 ± 0.7 kcal/mol  (addition)
- [SiH3][C@@]1([C@@H]2C=CCN=C2)CS1: barrier 67.5 ± 0.9 kcal/mol  (addition)
- [SiH3][C@@H]1S[C@H]1[C@H]1C=CCN=C1: barrier 69.2 ± 0.8 kcal/mol  (addition)

BO.NC1CS1
- NC1CS[BH2-][OH+]1: barrier 8.8 ± 0.5 kcal/mol
- C=CN.OBS: barrier 18.5 ± 0.5 kcal/mol

C=P.FC1CS1
- C1PS1.C=CF: barrier 24.2 ± 0.4 kcal/mol
- FC1CPSC1: barrier 53.5 ± 2.0 kcal/mol

CC[C@@H]1C[C@]1(N)F
- CCC1CC1=N.F: barrier 54.2 ± 0.5 kcal/mol  (loss of hydrogen fluoride)